[1,2] hydrogen shift, calculated (electronic energies, gas phase; closed-shell steps only)

(barrier, reaction energy; kcal/mol)
- CC(C)C(C)(C)NS → CC(C)C(C)(C)[NH2+][S-]: 44 ± 1, 9 ± 1
- CC/C=[BH-]\C#[O+] → CCCB=C=O: 52 ± 1, 39 ± 2
- C/C(=N/O)NN → C/C(N[O-])=[NH+]/N: 55 ± 1, 12 ± 1
- CC/C=C1\NC=C1C → CC/C=C1\N[C]C1C: 66 ± 1, 28 ± 1
- C=C(C)N(C)C#CN → C=C(C)N(C)[C]C=N: 71 ± 1, 10 ± 1
- C=C1N=CCCN1CO → C=C1N[C]CCN1CO: 86 ± 1, 36 ± 1